Computed activation energies (gas phase, electronic energies; relative to separate molecules; closed-shell steps only; from a machine-learned potential)

BrCC1CPO1.C/C=C(\C)OCl
→ CC(=O)C(C)[PH]1(Cl)CC(CBr)O1: barrier 4.9 ± 0.8 kcal/mol
→ C/C=C(\C)O[PH]1(Cl)CC(CBr)O1: barrier 14.3 ± 2.2 kcal/mol
→ C[C@@H](OCl)[C@@H](C)P1C[C@@H](CBr)O1: barrier 23.6 ± 0.8 kcal/mol  (addition)
→ CC[C@](C)(OCl)P1C[C@@H](CBr)O1: barrier 31.7 ± 0.9 kcal/mol  (addition)

* * *

CC(=N)CC(O)CN
→ CC(=N)C[C-](O)C[NH3+]: barrier 74.2 ± 0.6 kcal/mol  ([1,3] hydrogen shift)
→ C.N=C1CC(O)CN1: barrier 92.1 ± 0.6 kcal/mol  (loss of methane)
→ CC(=N)CC=O.CN: barrier 95.4 ± 0.6 kcal/mol  (loss of methylamine)
→ CC(C)=N.NCC=O: barrier 96.3 ± 0.6 kcal/mol
→ C.N#CCC(O)CN: barrier 102.0 ± 0.6 kcal/mol  (loss of methane)

* * *

CC#CCC(=C=C=C=O)PC
→ C=C=C1CC1(C=C=C=O)PC: barrier 64.3 ± 0.9 kcal/mol
→ CC#CCC1(C#CC=O)CP1: barrier 69.5 ± 2.1 kcal/mol

* * *

C=CCO/C(C)=C\Cl
→ C=CCC(Cl)C(C)=O: barrier 27.6 ± 0.6 kcal/mol  ([3,3] sigmatropic shift)
→ C=C[CH-]/[O+]=C(/C)CCl: barrier 55.0 ± 0.6 kcal/mol  ([1,4] hydrogen shift)
→ C=C=C.CC(=O)CCl: barrier 55.9 ± 0.6 kcal/mol
→ C/C(O)=C/Cl.C=C=C: barrier 76.6 ± 0.6 kcal/mol
→ C=C=CCl.C=CCO: barrier 80.0 ± 0.6 kcal/mol
→ CC1(CCl)C=CCO1: barrier 88.8 ± 0.6 kcal/mol

* * *

C1CC[SiH2]C1.C=NC(C)C=O
→ C=NC(C)CO[SiH]1CCCC1: barrier 26.7 ± 0.8 kcal/mol  (addition)
→ C=NC(C=O)C[SiH]1CCCC1.[H][H]: barrier 80.4 ± 0.8 kcal/mol
→ C=NCC.O=CC1CC[SiH2]C1: barrier 81.0 ± 0.8 kcal/mol

* * *

N/N=C/COCl.O=CSN=C=S
→ NN(/C=C/OCl)C(O)SN=C=S: barrier 34.6 ± 0.8 kcal/mol  (addition)
→ OC(N/N=C/COCl)SN=C=S: barrier 39.4 ± 0.8 kcal/mol  (addition)

* * *

C[C@H]1C[C@H](CF)CC(=O)C1=O
→ C[C@H]1C[C@H](CF)CC1=O.[C-]#[O+]: barrier 57.3 ± 0.8 kcal/mol  (loss of carbon monoxide)
→ C[C@H]1C[C@H](CF)C=C(O)C1=O: barrier 68.5 ± 0.8 kcal/mol  ([1,3] hydrogen shift)
→ C=C(CF)CC(C)C(O)=C=O: barrier 74.5 ± 0.8 kcal/mol

* * *

CC(=N)C(F)(S)C=N
→ CC(=N)C(=S)C=N.F: barrier 47.4 ± 0.6 kcal/mol  (loss of hydrogen fluoride)
→ CC(=N)[C@]1(F)S[C@H]1N: barrier 52.9 ± 0.6 kcal/mol
→ C[C@]1(N)N=C[C@@]1(F)S: barrier 60.2 ± 2.1 kcal/mol
→ C=C1N[C@H](N)[C@@]1(F)S: barrier 71.1 ± 2.1 kcal/mol
→ C=C=N.N/C=C(\F)S: barrier 71.4 ± 0.6 kcal/mol
→ C=N.CC(=N)C(F)=S: barrier 102.2 ± 0.6 kcal/mol